Loss of water, calculated (gas phase, electronic energies; products apart; closed-shell steps only)

(barrier, reaction energy; kcal/mol)
CC[C@H]1C=CC[C@@H]1O | CCC1=CCC=C1.O | 68.5 ± 0.3 | 6.7 ± 0.3
CC[C@](C)(Cl)[C@](C)(O)Br | C=C(Br)C(C)(Cl)CC.O | 78.8 ± 0.6 | 18.7 ± 0.6
COC(=O)C(C)(O)CPC | COC(=O)/C(C)=C/PC.O | 70.8 ± 0.7 | 12.7 ± 0.7
C=C1CCOCC1O | C=C1C=COCC1.O | 73.7 ± 0.3 | 4.7 ± 0.3
C=C(O)C1(N)CN1 | C#CC1(N)CN1.O | 88.7 ± 0.5 | 36.4 ± 0.5
CC/C(CO)=N/CNC | C=C(CC)/N=C/NC.O | 76.8 ± 0.6 | -2.2 ± 0.6